Easiest reactions found, calculated (gas phase, electronic energies; reactants and products apart; closed-shell steps only; from a machine-learned potential)

Reactant: C/N=C/COC(C)C
Product: C=CNC.CC(C)=O
Reaction energy: 5 ± 2 kJ/mol
Barrier: 215 ± 2 kJ/mol

Reactant: C/N=C/COC(C)C
Product: CN/C=C/OC(C)C
Reaction energy: 17 ± 2 kJ/mol
Barrier: 277 ± 2 kJ/mol

Reactant: C/N=C/COC(C)C
Product: C/N=C/CO.C=CC
Reaction energy: 64 ± 2 kJ/mol
Barrier: 291 ± 2 kJ/mol

Reactant: C/N=C/COC(C)C
Product: C=CN=C.CC(C)O
Reaction energy: 61 ± 2 kJ/mol
Barrier: 370 ± 2 kJ/mol

Reactant: CC1(OCF)C=CC1=O
Product: C/C(=C\C=C=O)OCF
Reaction energy: -11 ± 3 kJ/mol
Barrier: 112 ± 3 kJ/mol

Reactant: CC1(OCF)C=CC1=O
Product: CC1=CCC1=O.O=CF
Reaction energy: -17 ± 3 kJ/mol
Barrier: 187 ± 3 kJ/mol

Reactant: FC1([SiH3])CC1.N=C(O)CCO
Product: OCCC(O)N[SiH2]C1(F)CC1
Reaction energy: -130 ± 3 kJ/mol
Barrier: 153 ± 3 kJ/mol

Reactant: FC1([SiH3])CC1.N=C(O)CCO
Product: CCC(F)([SiH3])/N=C(/O)CCO
Reaction energy: -119 ± 3 kJ/mol
Barrier: 213 ± 3 kJ/mol

Reactant: C=C1OC[C@@H](/C=C/C)[C@@H](F)O1
Product: C=C(/C=C/C)C(F)OC(C)=O
Reaction energy: -81 ± 3 kJ/mol
Barrier: 257 ± 3 kJ/mol

Reactant: C=C1OC[C@@H](/C=C/C)[C@@H](F)O1
Product: C=C(O)OCC(=C\F)/C=C/C
Reaction energy: 50 ± 3 kJ/mol
Barrier: 350 ± 3 kJ/mol

Reactant: CCC1CCC(O)=C1O
Product: CC[C@@H]1CCC(=O)[C@H]1O
Reaction energy: -43 ± 2 kJ/mol
Barrier: 252 ± 2 kJ/mol

Reactant: CCC1CCC(O)=C1O
Product: CC[C@@H]1CCC(=O)[C@@H]1O
Reaction energy: -39 ± 2 kJ/mol
Barrier: 256 ± 2 kJ/mol

Reactant: CCC1CCC(O)=C1O
Product: CC/C=C(\O)C1(O)CC1
Reaction energy: 99 ± 2 kJ/mol
Barrier: 315 ± 9 kJ/mol

Reactant: CCC1CCC(O)=C1O
Product: CC[C@@]12CC[C@]1(O)[C@H]2O
Reaction energy: 143 ± 2 kJ/mol
Barrier: 352 ± 9 kJ/mol

Reactant: CCC1CCC(O)=C1O
Product: CCC(CC)C(O)=C=O
Reaction energy: 95 ± 2 kJ/mol
Barrier: 368 ± 2 kJ/mol

Reactant: C/C(N)=C(\C=N)C(C)F
Product: C/C=C(/C=N)C(C)=N.F
Reaction energy: 64 ± 3 kJ/mol
Barrier: 115 ± 3 kJ/mol

Reactant: COc1scc(C)c1S
Product: COC1SC=C(C)C1=S
Reaction energy: 34 ± 3 kJ/mol
Barrier: 348 ± 3 kJ/mol

Reactant: COc1scc(C)c1S
Product: COC1=[S+]CC(C)=C1[S-]
Reaction energy: 91 ± 3 kJ/mol
Barrier: 353 ± 3 kJ/mol

Reactant: CCBS.NPC(N)(N)N
Product: CC[BH-](S)[NH2+]C(N)P(N)N
Reaction energy: -153 ± 3 kJ/mol
Barrier: 183 ± 3 kJ/mol

Reactant: C#CC(N)C=C.CN1CC(=O)O1
Product: C=CC(N)=C=CC1(O)CN(C)O1
Reaction energy: -34 ± 4 kJ/mol
Barrier: 160 ± 4 kJ/mol

Reactant: CC[C@@H]1C=N[C@@H](O)C1
Product: CCC(C=N)CC=O
Reaction energy: 34 ± 2 kJ/mol
Barrier: 214 ± 2 kJ/mol

Reactant: CC[C@@H]1C=N[C@@H](O)C1
Product: CCC1=CN=CC1.O
Reaction energy: 51 ± 2 kJ/mol
Barrier: 259 ± 2 kJ/mol

Reactant: CC[C@@H]1C=N[C@@H](O)C1
Product: CCC(C)/C=N\C=O
Reaction energy: 24 ± 2 kJ/mol
Barrier: 345 ± 2 kJ/mol

Reactant: C=CO/C(=C\O)C(N)(N)CC
Product: CCC(N)(N)[C@@]1(C=O)O[C@@H]1C
Reaction energy: -34 ± 3 kJ/mol
Barrier: 151 ± 3 kJ/mol

Reactant: C=CO/C(=C\O)C(N)(N)CC
Product: C=CO/C(=C\O)C(=N)CC.N
Reaction energy: 26 ± 3 kJ/mol
Barrier: 239 ± 3 kJ/mol

Reactant: C=CO/C(=C\O)C(N)(N)CC
Product: C=C.C=COC(CO)=C(N)N
Reaction energy: 104 ± 3 kJ/mol
Barrier: 273 ± 3 kJ/mol

Reactant: CC(=O)/C(N)=C(/CF)N(C)C
Product: C=C(C(=N)C(C)=O)N(C)C.F
Reaction energy: 26 ± 3 kJ/mol
Barrier: 118 ± 3 kJ/mol

Reactant: CC(=O)/C(N)=C(/CF)N(C)C
Product: CN(C)/C(CF)=C1/NC1(C)O
Reaction energy: 138 ± 3 kJ/mol
Barrier: 238 ± 3 kJ/mol